Calculated reactions and barriers (gas phase, electronic energies; relative to the pair in contact; products in contact; ±3 kJ/mol)

C[Si:4](C)(C)[CH2:1][CH2:2][Br:3].[Br-:5]>>C[Si:4](C)(C)[Br:5].[Br-:3].[CH2:1]=[CH2:2]
broken C1–Si4, C2–Br3; formed Si4–Br5
activation energy 76 kJ/mol, ΔE = -45 kJ/mol

CC(=O)[CH:1](C)Br.N#C[CH2-:2]>>C/C([O-])=[C:1](\C)Br.N#C[CH3:2]
broken C1–H3; formed H3–C2
activation energy 46 kJ/mol, ΔE = -47 kJ/mol

CC(=O)[CH:2]([CH3:1])[Br:3].N#C[CH2-:4]>>CC(=O)[CH:2]=[CH2:1].N#C[CH3:4].[Br-:3]
broken C1–H5, C2–Br3; formed H5–C4
activation energy 56 kJ/mol, ΔE = -156 kJ/mol

CC(Br)C(=O)[CH3:1].[CH2-]C#[N:2]>>C=C=[NH:2].CC(Br)C([O-])=[CH2:1]
broken C1–H3; formed H3–N2
activation energy 87 kJ/mol, ΔE = 80 kJ/mol

C[CH:1](c1ccc(F)cc1)[Br:2].C[S-:3]>>C[CH:1](c1ccc(F)cc1)[S:3]C.[Br-:2]
broken C1–Br2; formed C1–S3
activation energy 56 kJ/mol, ΔE = -156 kJ/mol

C[CH:1](c1ccc(F)c[cH:3]1)[Br:2].C[S-:4]>>C/[CH:1]=C1\C=CC(F)=C[CH:3]1[S:4]C.[Br-:2]
broken C1–Br2; formed C3–S4
activation energy 63 kJ/mol, ΔE = -18 kJ/mol

C[CH:1](Br)[c:2]1ccc(F)cc1.C[S-:3]>>C[CH-:1]Br.C[S:3][c:2]1ccc(F)cc1
broken C1–C2; formed C2–S3
activation energy 247 kJ/mol, ΔE = 177 kJ/mol

C[Si](C)(C)C[CH2:1][Br:2].[OH3+:3]>>C[Si](C)(C)C[CH2+:1].[BrH:2].[OH2:3]
broken C1–Br2, O3–H4; formed Br2–H4
activation energy 19 kJ/mol, ΔE = 5 kJ/mol

CC(=O)[CH2:1][CH2:2][Br:3].[F-:4]>>CC(=O)[CH:1]=[CH2:2].[Br-:3].[FH:4]
broken C1–H5, C2–Br3; formed H5–F4
activation energy 10 kJ/mol, ΔE = -138 kJ/mol

O=C(CCBr)[CH3:1].[F-:2]>>[FH:2].[O-]C(CCBr)=[CH2:1]
broken C1–H3; formed H3–F2
activation energy 12 kJ/mol, ΔE = -8 kJ/mol

CC(=O)C[CH2:1][Br:2].[F-:3]>>CC(=O)C[CH2:1][F:3].[Br-:2]
broken C1–Br2; formed C1–F3
activation energy 18 kJ/mol, ΔE = -132 kJ/mol

O=[C:4]([CH2:1][CH2:2][Br:3])[CH3:5].[F-:6]>>[Br-:3].[CH2:1]=[CH2:2].[CH3:5][F:6].[O+]#[C-:4]
broken C1–C4, C2–Br3, C4–C5; formed C5–F6
activation energy 281 kJ/mol, ΔE = 30 kJ/mol

COC(=O)C[CH2:1][Br:2].N#C[CH2-:3]>>COC(=O)C[CH2:1][CH2:3]C#N.[Br-:2]
broken C1–Br2; formed C1–C3
activation energy 35 kJ/mol, ΔE = -232 kJ/mol

COC(=O)C[CH2:1]Br.N#C[CH2-:2]>>COC(=O)C[CH-:1]Br.N#C[CH3:2]
broken C1–H3; formed H3–C2
activation energy 78 kJ/mol, ΔE = 52 kJ/mol

COC(=O)[CH2:1][CH2:2][Br:3].[CH2-]C#[N:4]>>C=C=[NH:4].COC(=O)[CH:1]=[CH2:2].[Br-:3]
broken C1–H5, C2–Br3; formed H5–N4
activation energy 83 kJ/mol, ΔE = -60 kJ/mol

N#C[CH2-:3].O=C(CCBr)[O:1][CH3:2]>>N#C[CH2:3][CH3:2].O=C(CCBr)[O-:1]
broken O1–C2; formed C2–C3
activation energy 215 kJ/mol, ΔE = -181 kJ/mol

COC(CCBr)=[O:1].N#C[CH2-:2]>>CO[C-](CCBr)[O:1][CH2:2]C#N
formed O1–C2
activation energy 225 kJ/mol, ΔE = 185 kJ/mol